Lowest calculated barriers found (gas phase, no zero-point energy; reactants and products apart; ±0.02 eV)

{
 "reactant": "C=NC1C=NC1.CC12O[S+]1[C-]2CF",
 "reactions_ev": [
  {
   "product": "C[C@]1(CN[C@H]2C=NC2)OS/C1=C/F",
   "barrier": 1.57,
   "reaction_energy": -0.76
  },
  {
   "product": "C=NC1=CN([C@]2(C)OS[C@H]2CF)C1",
   "barrier": 1.69,
   "reaction_energy": -0.94
  }
 ]
}

{
 "reactant": "CN1C(=N)CCC1Br",
 "reactions_ev": [
  {
   "product": "Br.CN1C=CCC1=N",
   "barrier": 1.38,
   "reaction_energy": 1.08,
   "type": "loss of hydrogen bromide"
  },
  {
   "product": "C/N=C/CCC(=N)Br",
   "barrier": 1.86,
   "reaction_energy": 1.03
  },
  {
   "product": "CN1C(N)=CCC1Br",
   "barrier": 3.46,
   "reaction_energy": 0.64,
   "type": "[1,3] hydrogen shift"
  },
  {
   "product": "CNC(Br)CCC#N",
   "barrier": 3.51,
   "reaction_energy": 0.38
  },
  {
   "product": "CNC(Br)CC=C=N",
   "barrier": 3.95,
   "reaction_energy": 1.5
  },
  {
   "product": "CCC(Br)N(C)C#N",
   "barrier": 4.67,
   "reaction_energy": 0.77
  }
 ]
}